Easiest reactions found, calculated (gas phase, electronic energies; reactants and products apart)

reaction, barrier, reaction energy (kcal/mol)
C#N.CCc1ccccc1>>CCC1=C[C@H]2C=C[C@@H]1C=N2,44.8 ± 0.7,22.5 ± 0.7
C#N.CCc1ccccc1>>CC[C@@]12C=C[C@@H](C=C1)N=C2,45.3 ± 0.7,24.3 ± 0.8
C#N.CCc1ccccc1>>CCC1=C[C@H]2C=C[C@@H]1N=C2,45.5 ± 0.7,22.4 ± 0.7
C#N.CCc1ccccc1>>CC[C@@]12C=C[C@@H](C=C1)C=N2,46.3 ± 0.7,22.5 ± 0.8
C#N.CCc1ccccc1>>C/C=C1/C=CC=CC1C=N,48.9 ± 0.7,20.2 ± 0.7
C#N.CCc1ccccc1>>CCC1=CCC=CC1C#N,54.0 ± 0.8,6.3 ± 0.7
C#N.CCc1ccccc1>>CC[C@@H]1C=C[C@@H](C#N)C=C1,55.0 ± 0.8,8.5 ± 0.7
C#N.CCc1ccccc1>>N=CCCc1ccccc1,93.7 ± 0.7,-8.7 ± 0.7
C#N.C[Si](C)(C)c1ccccc1>>C[Si](C)(C)C1=C[C@H]2C=C[C@@H]1N=C2,43.6 ± 0.9,20.4 ± 0.8
C#N.C[Si](C)(C)c1ccccc1>>C[Si](C)(C)[C@@]12C=C[C@@H](C=C1)C=N2,44.7 ± 0.9,26.0 ± 0.9
C#N.C[Si](C)(C)c1ccccc1>>C[Si](C)(C)C1=CCC=CC1C#N,52.8 ± 0.9,6.2 ± 0.8
C#N.C[Si](C)(C)c1ccccc1>>C[Si](C)(C)C1=CC(C#N)C=CC1,52.9 ± 0.9,6.7 ± 0.8
C#N.C[Si](C)(C)c1ccccc1>>C[Si]1(C)CN=CC2C=CC=C1C2,107.0 ± 2.2,26.9 ± 0.8
C#N.CC(=O)Oc1ccccc1>>CC(=O)OC1=C[C@H]2C=C[C@@H]1C=N2,44.9 ± 0.8,23.9 ± 0.9
C#N.CC(=O)Oc1ccccc1>>CC(=O)O[C@@]12C=C[C@@H](C=C1)N=C2,45.5 ± 0.8,23.2 ± 0.9
C#N.CC(=O)Oc1ccccc1>>CC(=O)OC1=C[C@H]2C=C[C@@H]1N=C2,46.0 ± 0.8,23.9 ± 0.8
C#N.CC(=O)Oc1ccccc1>>CC(=O)O[C@@H]1C=C[C@@H](C#N)C=C1,57.0 ± 0.9,6.4 ± 0.8
C#N.CC(=O)Oc1ccccc1>>CC(=O)OC1=CC=C=CC1C=N,103.9 ± 0.9,68.5 ± 0.9
C#N.COC(=O)c1ccccc1>>COC(=O)C1=C[C@H]2C=C[C@@H]1C=N2,44.2 ± 0.8,22.6 ± 0.8
C#N.COC(=O)c1ccccc1>>COC(=O)C1=C[C@H]2C=C[C@@H]1N=C2,45.2 ± 0.8,23.2 ± 0.8
C#N.COC(=O)c1ccccc1>>COC(=O)[C@@]12C=C[C@@H](C=C1)N=C2,46.7 ± 0.8,27.1 ± 0.9
C#N.COC(=O)c1ccccc1>>COC(=O)[C@@]12C=C[C@@H](C=C1)C=N2,46.9 ± 0.8,27.6 ± 0.9
C#N.COC(=O)c1ccccc1>>COC(=O)C1=CC(C#N)C=CC1,56.3 ± 0.9,7.6 ± 0.9
C#N.COC(=O)c1ccccc1>>COC(=O)C1(C#N)C=CCC=C1,59.7 ± 0.9,14.3 ± 0.9
C#N.COC(=O)c1ccccc1>>COC(=O)C1=C=CC=CC1C=N,104.6 ± 0.9,68.0 ± 0.9
C#N.CSc1ccccc1>>CS[C@@]12C=C[C@@H](C=C1)C=N2,44.2 ± 0.7,24.6 ± 0.8
C#N.CSc1ccccc1>>CSC1=C[C@H]2C=C[C@@H]1C=N2,44.4 ± 0.7,20.9 ± 0.7
C#N.CSc1ccccc1>>CSC1=C[C@H]2C=C[C@@H]1N=C2,44.9 ± 0.7,21.1 ± 0.7
C#N.CSc1ccccc1>>CS[C@@]12C=C[C@@H](C=C1)N=C2,46.4 ± 0.7,25.7 ± 0.8
C#N.CSc1ccccc1>>CSC1=CC(C#N)C=CC1,55.0 ± 0.7,7.0 ± 0.7
C#N.CSc1ccccc1>>CSC1(C#N)C=CCC=C1,56.2 ± 0.7,8.4 ± 0.7
C#N.CSc1ccccc1>>CS[C@@H]1C=C[C@@H](C#N)C=C1,57.8 ± 0.8,6.9 ± 0.7
C#N.c1ccc(C2CC2)cc1>>C1=C[C@@]2(C3CC3)C=C[C@@H]1C=N2,44.5 ± 0.8,22.6 ± 0.8
C#N.c1ccc(C2CC2)cc1>>C1=C[C@H]2N=C[C@@H]1C=C2C1CC1,45.1 ± 0.8,22.4 ± 0.8
C#N.c1ccc(C2CC2)cc1>>N#CC1C=CCC=C1C1CC1,53.9 ± 0.8,6.4 ± 0.8
C#N.c1ccc(C2CC2)cc1>>N#CC1C=CCC(C2CC2)=C1,54.6 ± 0.8,6.6 ± 0.8
C#N.c1ccc(C2CC2)cc1>>N=CC1C=CC=CC1=C1CC1,54.9 ± 0.8,30.9 ± 0.8
C#N.c1ccc(C2CC2)cc1>>N=CC1C=C=CC=C1C1CC1,103.3 ± 0.9,68.3 ± 0.8
C#N.c1ccc(C2CC2)cc1>>N=CC1C=C=CC(C2CC2)=C1,104.0 ± 1.0,68.2 ± 0.8
C#N.CS(=O)c1ccccc1>>[CH2-][S+](OC=N)c1ccccc1,52.8 ± 0.8,17.5 ± 0.8
C#N.CS(=O)c1ccccc1>>CS(=O)C1(C#N)C=CCC=C1,58.3 ± 0.8,6.7 ± 0.8
C#N.CS(=O)c1ccccc1>>CS[C@]12C=CC=C[C@H]1N2C=O,60.5 ± 0.8,5.1 ± 0.8
C#N.COCc1ccccc1>>COCC1=C[C@H]2C=C[C@@H]1C=N2,44.1 ± 0.8,21.8 ± 0.8
C#N.COCc1ccccc1>>COC[C@@]12C=C[C@@H](C=C1)C=N2,44.9 ± 0.8,23.2 ± 0.8
C#N.COCc1ccccc1>>COCC1=C[C@H]2C=C[C@@H]1N=C2,45.7 ± 0.8,22.8 ± 0.8
C#N.COCc1ccccc1>>COC[C@@]12C=C[C@@H](C=C1)N=C2,46.2 ± 0.8,23.3 ± 0.8
C#N.COCc1ccccc1>>CO/C=C1\C=CC=CC1C=N,48.5 ± 0.8,18.2 ± 0.8
C#N.COCc1ccccc1>>COCC1=CCC=CC1C#N,54.0 ± 0.8,5.3 ± 0.8
C#N.COCc1ccccc1>>COCC1=CC=C=CC1C=N,103.4 ± 0.9,67.1 ± 0.8
C#N.COCc1ccccc1>>COCC1=C=CC=CC1C=N,103.5 ± 0.9,66.7 ± 0.8
C#N.COCc1ccccc1>>COCC1=CC(C=N)C=C=C1,104.0 ± 0.9,68.5 ± 0.8
CS(=O)c1ccccc1.F>>C[S+](O)C1=C[CH-]C=CC1F,38.7 ± 0.7,37.2 ± 0.7
CS(=O)c1ccccc1.F>>CS(=O)C1=CC(F)CC=C1,62.7 ± 0.7,20.4 ± 0.7
CS(=O)c1ccccc1.F>>CS(=O)C1=CC=CC(F)C1,63.2 ± 0.7,19.6 ± 0.7
CS(=O)c1ccccc1.F>>CS(=O)C1C=CC=CC1F,64.5 ± 0.7,21.6 ± 0.7
CS(=O)c1ccccc1.F>>CS(=O)C1(F)C=CC=CC1,64.6 ± 0.7,21.8 ± 0.7
CS(=O)c1ccccc1.F>>CS(=O)C1=CC=CCC1F,65.3 ± 0.7,19.4 ± 0.7
CS(=O)c1ccccc1.F>>CS(=O)C1C=CC(F)C=C1,72.8 ± 0.9,20.9 ± 0.7
CS(=O)c1ccccc1.F>>C[SH]=O.Fc1ccccc1,85.7 ± 2.1,17.7 ± 0.7
S.c1ccc(-c2ccco2)cc1>>SC1(c2ccccc2)C=CCO1,37.5 ± 0.8,3.4 ± 0.8
S.c1ccc(-c2ccco2)cc1>>S[C@H]1C=C[C@H](c2ccccc2)O1,42.6 ± 0.8,3.0 ± 0.8
S.c1ccc(-c2ccco2)cc1>>SC1(c2ccccc2)CC=CO1,47.5 ± 0.8,1.3 ± 0.8
S.c1ccc(-c2ccco2)cc1>>SC1(c2ccco2)C=CCC=C1,51.2 ± 0.9,19.2 ± 0.8
S.c1ccc(-c2ccco2)cc1>>SC1C=CC=C(c2ccco2)C1,55.0 ± 0.8,12.0 ± 0.8
S.c1ccc(-c2ccco2)cc1>>SC1C=C(c2ccco2)C=CC1,55.1 ± 0.8,13.8 ± 0.8
S.c1ccc(-c2ccco2)cc1>>SC1(c2ccco2)C=CC=CC1,56.9 ± 2.2,18.9 ± 0.8
S.c1ccc(-c2ccco2)cc1>>SC1C=CO/C1=C1/C=CC=CC1,61.5 ± 2.2,27.1 ± 0.8
N#Cc1ccc(-c2ccccc2)cc1.S>>N=C(S)c1ccc(-c2ccccc2)cc1,48.6 ± 1.1,-5.9 ± 1.1
N#Cc1ccc(-c2ccccc2)cc1.S>>N#Cc1ccc([C@H]2C=CC=C[C@@H]2S)cc1,61.6 ± 1.1,16.4 ± 1.1
N#Cc1ccc(-c2ccccc2)cc1.S>>N#CC1=C[C@H](S)[C@@H](c2ccccc2)C=C1,64.1 ± 1.1,16.3 ± 1.1
COC(=O)c1ccccc1.S>>COC(O)(S)c1ccccc1,37.4 ± 0.8,10.2 ± 0.8
COC(=O)c1ccccc1.S>>CO/C(O)=C1\C=CC=CC1S,40.0 ± 0.8,34.1 ± 0.8
COC(=O)c1ccccc1.S>>COC(=O)C1=CC=CC(S)C1,58.6 ± 0.8,12.1 ± 0.8
COC(=O)c1ccccc1.S>>COC(=O)C1(S)C=CC=CC1,59.2 ± 0.8,17.7 ± 0.8
COC(=O)c1ccccc1.S>>COC(=O)C1=CC(S)CC=C1,59.4 ± 0.8,13.5 ± 0.8
COC(=O)c1ccccc1.S>>COC(=O)S.c1ccccc1,79.4 ± 0.8,5.2 ± 0.8